Easiest reactions found, calculated (electronic energies, gas phase; products apart; closed-shell steps only)

Start: FC(F)(F)[C@H]1CC[C@H]1S
* C=CC(F)(F)F.C=CS, ΔE = 24.0 ± 0.6 kcal/mol, barrier 62.3 ± 2.1 kcal/mol  (retro-[2+2] cycloaddition)
* CCC(C=S)C(F)(F)F, ΔE = -3.7 ± 0.6 kcal/mol, barrier 71.0 ± 0.6 kcal/mol
* FC(F)(F)CCCC=S, ΔE = -5.6 ± 0.6 kcal/mol, barrier 71.7 ± 0.6 kcal/mol
* F.FC(F)=C1CCC1S, ΔE = 33.0 ± 0.6 kcal/mol, barrier 75.6 ± 0.6 kcal/mol  (loss of hydrogen fluoride)
* F[C@H]1CC[C@@H](S)C1(F)F, ΔE = -5.7 ± 0.6 kcal/mol, barrier 94.0 ± 0.6 kcal/mol

---

Start: CS[C@H]1CC[C@@H]1S(C)(=O)=O
* CSC1CCC1=S(C)(=O)O, ΔE = 50.8 ± 0.7 kcal/mol, barrier 67.6 ± 0.7 kcal/mol  ([1,3] hydrogen shift)

---

Start: N#CC[C@H]1CC[C@H]1c1ccco1
* C=CC(CCC#N)c1ccco1, ΔE = -0.8 ± 0.8 kcal/mol, barrier 84.6 ± 2.2 kcal/mol

---

Start: COc1ccc([C@H]2CC[C@H]2Cl)cc1
* COc1ccc(C2C=CC2)cc1.Cl, ΔE = 22.9 ± 0.9 kcal/mol, barrier 61.1 ± 0.9 kcal/mol  (loss of hydrogen chloride)
* C=C(c1ccc(OC)cc1)C(C)Cl, ΔE = -6.0 ± 0.9 kcal/mol, barrier 79.3 ± 2.2 kcal/mol

---

Start: C#C[C@H]1CC[C@H]1F
* C#CC1C=CC1.F, ΔE = 18.6 ± 0.5 kcal/mol, barrier 67.6 ± 0.5 kcal/mol  (loss of hydrogen fluoride)

---

Start: CS[C@H]1CC[C@@H]1c1ccc(Cl)cc1
* CC/C(=C/SC)c1ccc(Cl)cc1, ΔE = -6.2 ± 0.9 kcal/mol, barrier 76.1 ± 2.2 kcal/mol

---

Start: [SiH3][C@H]1CC[C@@H]1c1cccs1
* [SiH2]=CCC/C=C1/CC=CS1, ΔE = 34.1 ± 0.7 kcal/mol, barrier 62.7 ± 0.7 kcal/mol

---

Start: O=[N+]([O-])[C@H]1CC[C@@H]1C1CCC1
* C1=C(C2CCC2)CC1.O=NO, ΔE = 23.6 ± 0.8 kcal/mol, barrier 54.7 ± 0.8 kcal/mol
* C=CC1CCC1.C=C[N+](=O)[O-], ΔE = 26.8 ± 0.8 kcal/mol, barrier 66.0 ± 2.1 kcal/mol  (retro-[2+2] cycloaddition)
* [O-][N+]1=CCCC(C2CCC2)O1, ΔE = 2.5 ± 0.8 kcal/mol, barrier 72.9 ± 2.2 kcal/mol  ([1,3] shift of a group)
* C=C.[O-][N+]1=CC(C2CCC2)O1, ΔE = 44.8 ± 0.8 kcal/mol, barrier 95.5 ± 0.8 kcal/mol  (loss of ethylene)

---

Start: C=C(C)[C@H]1CC[C@@H]1CF
* CC(C)=CCC/C=C\F, ΔE = -3.3 ± 0.6 kcal/mol, barrier 55.1 ± 0.7 kcal/mol
* C=C(C)C1CCC1=C.F, ΔE = 13.5 ± 0.6 kcal/mol, barrier 64.6 ± 0.7 kcal/mol  (loss of hydrogen fluoride)

---

Start: F[C@H]1CC[C@H]1c1ccccc1
* C=CF.C=Cc1ccccc1, ΔE = 20.6 ± 0.8 kcal/mol, barrier 72.5 ± 2.1 kcal/mol  (retro-[2+2] cycloaddition)
* F[C@H]1C[C@@H]2[C@H]1C21C=CCC=C1, ΔE = 40.1 ± 0.8 kcal/mol, barrier 88.2 ± 0.8 kcal/mol

---

Start: CC#C[C@H]1CC[C@H]1SC
* CC#CC1C=CC1.CS, ΔE = 28.6 ± 0.6 kcal/mol, barrier 78.5 ± 0.7 kcal/mol  (loss of methanethiol)

---

Start: CC(=O)[C@H]1CC[C@@H]1O
* C/C(O)=C\CCC=O, ΔE = 0.3 ± 0.3 kcal/mol, barrier 35.2 ± 0.3 kcal/mol
* CC(=O)CCCC=O, ΔE = -12.8 ± 0.3 kcal/mol, barrier 59.1 ± 2.0 kcal/mol
* C=C(O)[C@H]1CC[C@@H]1O, ΔE = 11.0 ± 0.3 kcal/mol, barrier 72.1 ± 0.3 kcal/mol  ([1,3] hydrogen shift)
* C/C(O)=C1\CCC1O, ΔE = 10.5 ± 0.3 kcal/mol, barrier 73.0 ± 0.3 kcal/mol  ([1,3] hydrogen shift)
* CCC(C=O)C(C)=O, ΔE = -10.9 ± 0.3 kcal/mol, barrier 77.3 ± 0.3 kcal/mol
* CC(=O)C1C=CC1.O, ΔE = 20.2 ± 0.3 kcal/mol, barrier 78.4 ± 0.3 kcal/mol  (loss of water)